Lowest calculated barriers found (electronic energies, gas phase; relative to separate molecules; products apart, ions in contact; closed-shell steps only)

From C=C1C(/C=N/N)=C(O)C1N

| product | reaction energy (kcal/mol) | barrier (kcal/mol) |
|---|---|---|
| C=C1C(/C=N/N)=C([O-])C1[NH3+] | 21.1 ± 0.7 | 26.6 ± 0.7 |
| C=C=C(/C=N/N)/C(O)=C\N | 10.6 ± 0.7 | 47.1 ± 0.7 |
| C=C1C(=[NH2+])C(O)/C1=C/[N-]N | 29.3 ± 2.1 | 74.0 ± 0.8 |
| C=C(CN)C(=C=O)/C=N/N | -4.9 ± 0.7 | 74.4 ± 0.7 |

From CN1OC(=O)N1Cl.O=C(Br)C#CO

| product | reaction energy (kcal/mol) | barrier (kcal/mol) |
|---|---|---|
| CN1OC(O)(C(=C=O)C(=O)Br)N1Cl | -35.5 ± 0.9 | 17.2 ± 0.9 |

From C=NC(=C)CC(F)OC

| product | reaction energy (kcal/mol) | barrier (kcal/mol) |
|---|---|---|
| C=NC(=C)/C=C/OC.F | 15.4 ± 0.6 | 53.6 ± 0.6 |
| C=N[C@@]1(CF)C[C@@H]1OC | 17.9 ± 0.6 | 66.7 ± 0.7 |
| C=C1CC(F)OCN1C | -16.0 ± 0.6 | 76.3 ± 0.6 |

From CN=C=C=C(OC)OC

| product | reaction energy (kcal/mol) | barrier (kcal/mol) |
|---|---|---|
| C/N=C/C#COC.C=O | 27.7 ± 0.6 | 59.3 ± 0.6 |
| C/N=C\C#COC.C=O | 27.6 ± 0.6 | 60.2 ± 0.6 |
| C=N[C]C=C(OC)OC | 12.4 ± 0.6 | 63.8 ± 0.6 |
| C=[O+][C-](C#CNC)OC | 53.4 ± 2.1 | 70.8 ± 0.6 |

From C=NC(C)CN.COC1=C2SC12

| product | reaction energy (kcal/mol) | barrier (kcal/mol) |
|---|---|---|
| C=[N+](C)C(C)CN.[O-]C1=C2SC12 | 6.0 ± 0.8 | 32.3 ± 0.8 |
| C=N[C@@H](C)C[NH2+][C@]12S[C@H]1[C-]2OC | 24.2 ± 0.9 | 33.6 ± 1.0 |

From C=CC(=C)OCl.O=c1occoc1=O

| product | reaction energy (kcal/mol) | barrier (kcal/mol) |
|---|---|---|
| O=C1O[C@H]2CC(OCl)=CC[C@H]2OC1=O | -46.5 ± 1.0 | 26.7 ± 1.0 |
| C=C(OCl)C1COC2=C(OC=CO2)O1 | 22.1 ± 1.1 | 52.6 ± 1.1 |